Computed barriers and reaction energies (gas phase, electronic energies; relative to separate molecules; machine-learned potential, ±0.6 kcal/mol)

FC(F)(F)O[C:2]1=[CH:1]C1.[OH2:3] → FC(F)(F)O[C:2]1([OH:3])C[CH2:1]1 (addition): broken O3–H4; formed C1–H4, C2–O3; energy change -46 kcal/mol; barrier 42 kcal/mol

FC(F)(F)O[C:2]1=[CH:1]C1.[OH2:3] → FC(F)(F)O[C@@H:2]1C[C@H:1]1[OH:3] (addition): broken O3–H4; formed C1–O3, C2–H4; energy change -40 kcal/mol; barrier 44 kcal/mol

FC(F)(F)OC1=[CH:1][CH2:2]1.[OH2:3] → FC(F)(F)OC(=[CH2:1])[CH2:2][OH:3] (two become one): broken C1–C2, O3–H4; formed C1–H4, C2–O3; energy change -47 kcal/mol; barrier 44 kcal/mol

* * *

Br[C:2]1=[CH:1]C1.CC[OH:3] → CC[O:3][C@@H:1]1C[C@H:2]1Br (addition): broken O3–H4; formed C1–O3, C2–H4; energy change -43 kcal/mol; barrier 36 kcal/mol

Br[C:2]1=[CH:1]C1.CC[OH:3] → CC[O:3][C:2]1(Br)C[CH2:1]1 (addition): broken O3–H4; formed C1–H4, C2–O3; energy change -46 kcal/mol; barrier 39 kcal/mol

Br[C:2]1=[CH:1]C1.C[CH2:3]O → C[C@@H:3](O)[C@@H:1]1C[C@H:2]1Br (addition): broken C3–H4; formed C1–C3, C2–H4; energy change -54 kcal/mol; barrier 67 kcal/mol